Loss of nitrogen, calculated (gas phase, no zero-point energy; products apart; ±0.6 kcal/mol)

reaction energy, barrier in kcal/mol
C=CC(CC)(N=N)SC | C=C[C-](CC)[SH+]C.N#N | 0.3 | 23.0
C=CC(CC)(N=N)SC | C/C=C(/CC)SC.N#N | -56.2 | 11.5
C=CC(O)(C=O)C(=O)/N=N\C | C=CC(O)(C=O)C(C)=O.N#N | -63.4 | 55.0
C=CC(CC)(N=N)SC | C/C=C(\CC)SC.N#N | -55.4 | 13.4